Loss of hydrogen chloride, calculated barrier (gas phase, electronic energies; closed-shell steps only; ±3 kJ/mol)

(barrier; kJ/mol)
CCC(=O)C(O)(Cl)NC → CCC(=O)/C(O)=N/C.Cl: 73
C[C@@H]1SC[C@@](O)(Cl)N1O → CC1SC=C(O)N1O.Cl: 124
C[C@@H](N)[C@@](O)(Cl)[C@H](N)CN → C[C@@H](N)C(=O)[C@H](N)CN.Cl: 147
Cl[C@@H]1N[C@@H]2S[C@H]12 → C1=N[C@@H]2S[C@H]12.Cl: 172
C=CC(C)(Cl)CC(C)C → C=C/C(C)=C\C(C)C.Cl: 196
CCC(=S)C(C)/C(C)=C(/O)Cl → CCC(=S)C(C)C(C)=C=O.Cl: 201
CO[C@@](S)(Br)S[C@H](C)Cl → C=CSC(S)(Br)OC.Cl: 216
CC(Cl)C/C(C=O)=C\Cl → C=CC/C(C=O)=C\Cl.Cl: 237
COCSC(CCl)OC → C=C(OC)SCOC.Cl: 276
CN(CCO)[C@@H]1C[C@H](S)[C@H]1Cl → CN(CCO)C1C=C(S)C1.Cl: 278